Computed reactions, easiest found (gas phase, electronic energies; relative to the pair in contact; products in contact)

From C=C=CSC.[O-]O

| product | barrier (kcal/mol) | reaction energy (kcal/mol) |
|---|---|---|
| C=C([O-])/C=[S+]\C.[OH-] | 10.1 ± 0.5 | -19.1 ± 2.1 |

From C=C=CCC.[O-]O

| product | barrier (kcal/mol) | reaction energy (kcal/mol) |
|---|---|---|
| OO.[CH-]=C=CCC | 2.1 ± 0.3 | -3.8 ± 0.3 |

From C=C=C.[O-]O

| product | barrier (kcal/mol) | reaction energy (kcal/mol) |
|---|---|---|
| C#C[CH2-].OO | 1.1 ± 0.2 | -4.0 ± 0.2 |
| C=C([CH2-])[OH+][O-] | 21.7 ± 0.3 | +20.5 ± 0.3 |

From C=C=CN(C)C.[OH-]

| product | barrier (kcal/mol) | reaction energy (kcal/mol) |
|---|---|---|
| O.[CH2-]C#CN(C)C | 2.0 ± 0.5 | -3.0 ± 0.5 |
| O.[CH-]=C=CN(C)C | 6.7 ± 0.5 | 0.0 ± 0.5 |
| C=[C-]C(O)N(C)C | 12.6 ± 0.5 | -3.0 ± 0.5 |
| C=C=CN([CH2-])C.O | 17.3 ± 0.5 | +15.0 ± 0.6 |

From C=C=CC(F)F.[OH-]

| product | barrier (kcal/mol) | reaction energy (kcal/mol) |
|---|---|---|
| C=[C-]C=C(F)F.O | 4.2 ± 0.5 | +2.0 ± 0.5 |
| [CH2-]/C(O)=C/C(F)F | 4.5 ± 0.5 | -33.2 ± 0.5 |

From C=C=CC(C)(C)C.[OH-]

| product | barrier (kcal/mol) | reaction energy (kcal/mol) |
|---|---|---|
| O.[CH2-]C#CC(C)(C)C | 2.1 ± 0.3 | -3.4 ± 0.3 |
| [CH2-]/C(O)=C/C(C)(C)C | 15.5 ± 0.3 | -10.8 ± 0.4 |
| [CH2-]/C(O)=C\C(C)(C)C | 19.2 ± 0.3 | -11.6 ± 0.4 |

From C=C=CSC.[OH-]

| product | barrier (kcal/mol) | reaction energy (kcal/mol) |
|---|---|---|
| C=C=CS[CH2-].O | 7.0 ± 0.4 | +3.6 ± 0.4 |

From C=C=CC(C)C.C[S-]

| product | barrier (kcal/mol) | reaction energy (kcal/mol) |
|---|---|---|
| [CH2-]/C(=C/C(C)C)SC | 12.3 ± 0.6 | +1.2 ± 0.6 |
| C=[C-]C(SC)C(C)C | 17.5 ± 0.6 | +16.6 ± 0.6 |
| CSC/[C-]=C/C(C)C | 22.0 ± 0.6 | +14.1 ± 0.6 |
| CSC/[C-]=C\C(C)C | 23.2 ± 0.6 | +13.5 ± 0.6 |

From C=C=C.C[S-]

| product | barrier (kcal/mol) | reaction energy (kcal/mol) |
|---|---|---|
| C=C([CH2-])SC | 11.1 ± 0.4 | -0.7 ± 0.4 |
| C=[C-]CSC | 16.1 ± 0.3 | +15.2 ± 0.3 |

From C=C=CC(F)F.C[S-]

| product | barrier (kcal/mol) | reaction energy (kcal/mol) |
|---|---|---|
| [CH2-]/C(=C/C(F)F)SC | 4.5 ± 0.6 | -14.0 ± 0.6 |
| C=[C-]C(SC)C(F)F | 14.4 ± 0.6 | +13.3 ± 0.6 |

From C=C=CNC(C)=O.C[S-]

| product | barrier (kcal/mol) | reaction energy (kcal/mol) |
|---|---|---|
| [CH2-]/C(=C/NC(C)=O)SC | 14.2 ± 0.7 | +8.5 ± 0.6 |
| CS.[CH-]=C=CNC(C)=O | 31.6 ± 0.6 | +31.0 ± 0.6 |
| C=C=C[NH-].CSC(C)=O | 37.6 ± 0.6 | +34.5 ± 0.6 |

From C=C=CCc1ccccc1.C[S-]

| product | barrier (kcal/mol) | reaction energy (kcal/mol) |
|---|---|---|
| [CH2-]/C(=C/Cc1ccccc1)SC | 10.7 ± 0.8 | -1.8 ± 0.8 |